Loss of chloromethane, calculated reaction energy (electronic energies, gas phase; relative to the pair in contact; products in contact; closed-shell steps only; machine-learned potential, ±3 kJ/mol)

reaction energy in kJ/mol
- C=[O+]C.O=C(Cl)Cc1ccc(F)cc1 → C=O.CCl.[O+]#CCc1ccc(F)cc1: +7
- C=[O+]C.N#CCCC(=O)Cl → C=O.CCl.N#CCCC#[O+]: +59
- C=CCCC(=O)Cl.C=[O+]C → C=CCCC#[O+].C=O.CCl: +5
- C=[O+]C.O=C(Cl)CB(O)O → C=O.CCl.[O+]#CCB(O)O: -16
- C=[O+]C.O=C(O)CC(=O)Cl → C=O.CCl.O=C(O)CC#[O+]: +63
- C=[O+]C.CC(=O)Cl → C=O.CC#[O+].CCl: +22
- C=[O+]C.O=C(Cl)CCO → C=O.CCl.[O+]#CCCO: +12
- C=[O+]C.O=C(Cl)CC1CO1 → C=O.CCl.[O+]#CCC1CO1: +36
- C#CCC(=O)Cl.C=[O+]C → C#CCC#[O+].C=O.CCl: +44
- C=CCC(=O)Cl.C=[O+]C → C=CCC#[O+].C=O.CCl: +12
- C=[O+]C.O=C(Cl)CCc1ccccc1 → C=O.CCl.[O+]#CCCc1ccccc1: +21